Calculated reaction path (electronic energies, gas phase; from a machine-learned potential, ±3 kJ/mol)

CC(Cl)N(CO)CC#CN → C=O.CC(Cl)NCC#CN (loss of formaldehyde)

Start (Å)
C -0.196 0.430 2.506
C -0.110 0.883 1.067
Cl -0.513 2.645 1.021
N -1.005 0.180 0.169
C -0.943 -1.267 0.316
O -1.790 -1.730 1.337
C -0.801 0.577 -1.229
C 0.534 0.269 -1.765
C 1.647 0.001 -2.147
N 2.916 -0.307 -2.517
H -1.207 0.557 2.883
H 0.485 1.032 3.103
H 0.079 -0.617 2.601
H 0.921 0.840 0.704
H -1.223 -1.695 -0.648
H 0.058 -1.629 0.567
H -2.629 -1.278 1.218
H -0.981 1.646 -1.305
H -1.562 0.078 -1.827
H 3.456 0.490 -2.815
H 2.976 -1.059 -3.184

Saddle point (Å), 167 kJ/mol above the start
C -0.099 0.254 2.596
C 0.020 0.684 1.151
Cl -0.326 2.443 1.054
N -0.912 -0.040 0.282
C -0.835 -1.595 0.409
O -2.004 -1.759 1.059
C -0.974 0.432 -1.118
C 0.322 0.374 -1.783
C 1.420 0.321 -2.277
N 2.676 0.248 -2.777
H -1.105 0.443 2.962
H 0.612 0.825 3.188
H 0.112 -0.806 2.706
H 1.028 0.569 0.758
H -0.772 -1.986 -0.616
H 0.085 -1.865 0.947
H -1.933 -0.395 0.800
H -1.356 1.450 -1.123
H -1.701 -0.207 -1.617
H 3.051 1.132 -3.082
H 2.806 -0.472 -3.468

Product (Å), 37 kJ/mol from the start
C -0.124 0.655 2.585
C -0.079 1.089 1.142
Cl -0.488 2.904 1.093
N -0.944 0.323 0.335
C -0.813 -2.568 0.388
O -1.800 -2.913 0.987
C -0.941 0.643 -1.093
C 0.348 0.341 -1.709
C 1.427 0.106 -2.199
N 2.662 -0.166 -2.688
H -1.142 0.722 2.968
H 0.515 1.286 3.195
H 0.209 -0.380 2.658
H 0.922 1.060 0.725
H -0.821 -2.390 -0.697
H 0.157 -2.427 0.889
H -1.888 0.331 0.702
H -1.181 1.698 -1.265
H -1.721 0.047 -1.564
H 3.129 0.635 -3.078
H 2.688 -0.949 -3.321

Changing bonds at start, saddle and product (Å; atoms numbered as listed): N4-C5 1.46, 1.56, 2.89; O6-H17 0.96, 1.39, 3.26; N4-H17 2.42, 1.20, 1.01


CC=C=C(NF)SC → C/C=C(\F)C(=N)SC ([1,3] shift of a group)

Start (Å)
C -0.134 2.886 -1.266
C -0.875 1.807 -0.531
C -0.334 0.688 -0.123
C 0.181 -0.443 0.302
N 0.521 -0.610 1.674
F 1.941 -0.811 1.757
S 0.405 -1.828 -0.758
C -0.101 -3.161 0.346
H -0.606 3.079 -2.229
H 0.902 2.601 -1.434
H -0.155 3.817 -0.699
H -1.929 1.972 -0.331
H 0.414 0.292 2.130
H -1.131 -3.030 0.663
H -0.013 -4.075 -0.238
H 0.556 -3.212 1.208

Saddle point (Å), 127 kJ/mol above the start
C 0.352 2.845 -0.875
C -0.744 1.837 -0.664
C -0.563 0.628 -0.236
C -0.409 -0.638 0.253
N 0.007 -0.752 1.509
F 1.462 0.600 1.079
S -0.388 -1.997 -0.859
C -0.038 -3.317 0.310
H 0.399 3.125 -1.927
H 1.298 2.425 -0.547
H 0.132 3.739 -0.295
H -1.771 2.127 -0.869
H -0.173 0.107 2.021
H -0.819 -3.370 1.063
H -0.028 -4.231 -0.279
H 0.925 -3.160 0.783

Product (Å), -298 kJ/mol from the start
C 0.367 2.747 -1.356
C 0.013 1.363 -0.926
C 0.406 0.802 0.215
C 0.105 -0.556 0.710
N 0.482 -1.002 1.844
F 1.175 1.500 1.078
S -0.822 -1.565 -0.392
C -0.938 -3.053 0.604
H 0.920 2.722 -2.295
H 0.973 3.250 -0.610
H -0.535 3.334 -1.529
H -0.607 0.759 -1.573
H 1.007 -0.283 2.338
H -1.468 -2.848 1.529
H -1.489 -3.769 0.000
H 0.054 -3.429 0.831

Changing bonds at start, saddle and product (Å; atoms numbered as listed): N5-F6 1.44, 2.03, 2.71; C3-F6 3.31, 2.42, 1.35